Computed activation energies (electronic energies, gas phase; relative to separate molecules; closed-shell steps only; machine-learned potential)

reaction, barrier (kcal/mol)
C#C/C(=C/C=C)CN=C=NC>>C#CC12C=CC/C(=N\C)N1C2  35.8 ± 2.1
C#C/C(=C/C=C)CN=C=NC>>C#CC(/C=C\C)=C\N=C=NC  37.9 ± 0.8
C#C/C(=C/C=C)CN=C=NC>>C=CC=C=C=C/C(N=C)=N\C  44.4 ± 0.8
CC(=O)OC(=O)C[N+](=O)[O-].[CH2-][S+](C)C>>CC(=O)[O-].C[S+](C)CCC(=O)[N+](=O)[O-]  22.3 ± 1.0
C=C(Cl)C1(C)SN1C>>C=C(Cl)/C(C)=[N+](/C)[S-]  26.7 ± 0.6
C=C(Cl)C1(C)SN1C>>C=NS/C(C)=C(\C)Cl  37.8 ± 0.6
C=C(Cl)C1(C)SN1C>>C=C(Cl)[C-](C)/[S+]=N\C  48.3 ± 0.6
C=C(Cl)C1(C)SN1C>>C=C(Cl)N(C)C(C)=S  76.4 ± 2.1
C[C@H]1O[C@@]1(C)[C@@](C)(F)CF>>C=C(CF)[C@]1(C)O[C@@H]1C.F  59.5 ± 0.7
C[C@H]1O[C@@]1(C)[C@@](C)(F)CF>>C=C([C@@H](C)O)[C@@](C)(F)CF  60.3 ± 0.7
C[C@H]1O[C@@]1(C)[C@@](C)(F)CF>>C=C[C@@](C)(O)[C@@](C)(F)CF  62.5 ± 0.7
C[C@H]1O[C@@]1(C)[C@@](C)(F)CF>>CC(=O)[C@@H](C)[C@@](C)(F)CF  64.0 ± 2.1
O=NC(=S)C#CC1(F)CC1>>O=NC1=C=C=C(F)CCS1  48.1 ± 2.1
O=NC(=S)C#CC1(F)CC1>>FC1=C=C2ON=C2SCC1  59.2 ± 2.1
FCC1(Br)CCN1>>FCC1=[NH+]CC1.[Br-]  20.7 ± 0.6
FCC1(Br)CCN1>>Br.C=NC(=C)CF  60.5 ± 0.5
FCC1(Br)CCN1>>N=C(CF)CCBr  61.0 ± 0.5
FCC1(Br)CCN1>>C=C.N=C(Br)CF  64.8 ± 2.1